Computed reactions and their energies (gas phase, no zero-point energy; products apart; ±0.6 kcal/mol)

CC(=O)O/[CH:1]=C\[CH2:2][Cl:3] → CC(=O)O[CH:1](C=[CH2:2])[Cl:3] ([1,3] shift of a group): broken C2-Cl3; formed C1-Cl3; energy change 0.7 kcal/mol

C[C:3](=O)[O:2]/C=[CH:1]\CCl → C[C:3](=O)[CH:1](C=[O:2])CCl ([1,3] shift of a group): broken O2-C3; formed C1-C3; energy change 2.4 kcal/mol

O=[C:3]([O:2]/C=[CH:1]\CCl)[CH3:4] → ClC[CH2:1]C=[O:2].O=[C:3]=[CH2:4] (loss of ketene): broken O2-C3, C4-H5; formed C1-H5; energy change 28.6 kcal/mol

C[C:3](=O)[O:2]/C=C\[CH2:1]Cl → C[CH:3]=O.Cl/[CH:1]=C\C=[O:2] (loss of acetaldehyde): broken C1-H4, O2-C3; formed C3-H4; energy change 30.0 kcal/mol

ClC/C=C\OC([CH3:1])=[O:2] → ClC/C=C\OC(=[CH2:1])[OH:2] ([1,3] hydrogen shift): broken C1-H3; formed O2-H3; energy change 26.0 kcal/mol